Computed reactions, easiest found (gas phase, electronic energies; relative to separate molecules; machine-learned potential, ±0.9 kcal/mol)

CCCP1N=NS1.CNC(C)CS
1. CCCP(/N=N\[S-])[NH+](C)C(C)CS; reaction energy +1.1 kcal/mol; barrier 14.3 kcal/mol


FC(F)=C(F)Cl.Fc1cnc(Cl)[nH]1
1. FC1(F)[C@@]2(Cl)N=C[C@](F)(N2)[C@]1(F)Cl; reaction energy -22.6 kcal/mol; barrier 25.4 kcal/mol  ([4+2] cycloaddition)
2. FC1(F)[C@@]2(F)C=N[C@](Cl)(N2)[C@@]1(F)Cl; reaction energy -22.2 kcal/mol; barrier 25.5 kcal/mol  ([4+2] cycloaddition)
3. Fc1cn(C(F)(F)C(F)Cl)c(Cl)n1; reaction energy -37.1 kcal/mol; barrier 53.6 kcal/mol  (addition)
4. FC1=NC(Cl)=N[C@@H]1[C@@](F)(Cl)C(F)F; reaction energy -34.1 kcal/mol; barrier 53.8 kcal/mol  (addition)


C#C/C(C)=C\N.C#CCCNP
1. CC1=C=CC=C(CCNP)C1N; reaction energy -23.0 kcal/mol; barrier 34.5 kcal/mol  ([4+2] cycloaddition)